Calculated relative energies of isomers, kcal/mol (gas phase, electronic energies; best shapes found; from a machine-learned potential, ±0.6 kcal/mol)

isomer,energy
CN(N)CC(S)OC=O,0.0
NN(CC=O)CC(O)S,10.2
O[C@@H](S)CN1C[C@H](O)N1,16.8

isomer,energy
CC1CC(=O)NC1=O,0.0
CC1CC(O)=NC1=O,16.2
CC1CC(=O)N=C1O,16.6
CC(C)C(=O)N=C=O,18.3
CCCC(=O)N=C=O,19.3
CC1=C(O)NC(=O)C1,24.4
CC1C=C(O)NC1=O,24.8
CC(C=C=O)C(N)=O,33.5
CC(=C=O)CC(N)=O,33.7
C=CC(=O)NC(=C)O,46.5

isomer,energy
O=NOC1CC(=O)NC1=O,0.0
O=C1CC([N+](=O)[O-])C(=O)N1,0.3
O=C1C/C(=[N+](\[O-])O)C(=O)N1,4.4
O=C1CC=[N+]([O-])OC(=O)N1,21.3
O=C=NC(=O)C/C=[N+](/[O-])O,28.0

isomer,energy
CN[C@@H]1C[C@@H](C)C(C)(C)O1,0.0
CN/C=C/C(C)C(C)(C)O,11.9
C/N=C\CC(C)C(C)(C)O,13.6
CNC(O)CC(C)=C(C)C,13.8
C[NH2+][C@@H]1[CH-][C@@H](C)C(C)(C)O1,77.8

isomer,energy
C=C/C(=N\C)C(C)(C)Cl,0.0
C=NC/C=C/C(C)(C)Cl,2.8
C=C/C(=N/C)C(C)(C)Cl,6.5
CN1CC=C1C(C)(C)Cl,14.1

isomer,energy
CCC(=O)NCC(O)=S,0.0
CCC1(O)NCC(=S)O1,12.0
CCC(=O)O/C(S)=C/N,16.6
CCC(=O)OC(=S)CN,16.7
CCC(=O)O/C(S)=C\N,16.7